Computed reactions, easiest found (gas phase, electronic energies; reactants and products apart; ±0.03 eV)

**CBSC#CCl.NC1CC1(F)F**

| product | reaction energy (eV) | barrier (eV) |
|---|---|---|
| CB(CC(N)C(F)F)SC#CCl | -2.10 | 1.53 |

* * *

**CC(=C=O)C(C)(F)CC=N**

| product | reaction energy (eV) | barrier (eV) |
|---|---|---|
| CC(=C=O)/C(C)=C/C=N.F | +0.35 | 2.13 |
| C=C1C(=O)[C@H](N)C[C@]1(C)F | -0.76 | 2.18 |
| C=C(CC=N)C(C)=C=O.F | +0.58 | 2.66 |
| C[C@H]1C(=O)C[C@@]1(F)CC=N | -0.04 | 3.24 |